Computed reactions, easiest found (gas phase, no zero-point energy; relative to separate molecules; machine-learned potential)

From C=P.COC(=O)C1CN1
→ COC(=O)C1CN1PC: barrier 30.5 ± 0.6 kcal/mol   ΔE -29.2 ± 0.6 kcal/mol  (addition)
→ CO/C(OPC)=C1\CN1: barrier 43.1 ± 0.7 kcal/mol   ΔE 8.5 ± 0.7 kcal/mol  (addition)
→ C=PO[C@@H](OC)[C@@H]1CN1: barrier 47.0 ± 0.7 kcal/mol   ΔE -7.8 ± 0.6 kcal/mol  (addition)
→ C=[PH]=[NH+]C/C=C(/[O-])OC: barrier 47.6 ± 2.1 kcal/mol   ΔE 18.4 ± 2.1 kcal/mol

---

From C=P.N#CCC1CN1
→ CPN=C=CC1CN1: barrier 26.6 ± 0.6 kcal/mol   ΔE -7.4 ± 0.6 kcal/mol  (addition)
→ CPN1CC1CC#N: barrier 27.7 ± 0.6 kcal/mol   ΔE -32.8 ± 0.6 kcal/mol  (addition)
→ PCN=C=CC1CN1: barrier 36.6 ± 0.6 kcal/mol   ΔE 8.1 ± 0.6 kcal/mol  (addition)
→ C=PC(=N)CC1CN1: barrier 40.0 ± 0.6 kcal/mol   ΔE -8.1 ± 0.6 kcal/mol  (addition)
→ C=P/N=C/CC1CN1: barrier 52.5 ± 0.6 kcal/mol   ΔE -12.8 ± 0.6 kcal/mol  (addition)

---

From C=P.c1ccc(C2CN2)cc1
→ C1=C[C@]2([C@@H]3CN3)C=C[C@H]1CP2: barrier 20.8 ± 0.8 kcal/mol   ΔE -4.8 ± 0.8 kcal/mol  ([4+2] cycloaddition)
→ CPC1C=CC=C/C1=C1/CN1: barrier 34.9 ± 0.8 kcal/mol   ΔE 8.2 ± 0.8 kcal/mol  (addition)
→ C=P[C@@H]1C=C([C@H]2CN2)C=CC1: barrier 46.4 ± 0.8 kcal/mol   ΔE 8.2 ± 0.8 kcal/mol  (addition)
→ C=P[C@@]1([C@@H]2CN2)C=CC=CC1: barrier 47.0 ± 0.8 kcal/mol   ΔE 9.3 ± 0.8 kcal/mol  (addition)
→ C=P[C@@H]1C=CC([C@@H]2CN2)=CC1: barrier 52.5 ± 0.9 kcal/mol   ΔE 7.5 ± 0.8 kcal/mol  (addition)

---

From C=P.N#CC1CN1
→ CPN1CC1C#N: barrier 29.9 ± 0.5 kcal/mol   ΔE -32.1 ± 0.5 kcal/mol  (addition)
→ CPN=C=C1CN1: barrier 31.9 ± 0.5 kcal/mol   ΔE 4.9 ± 0.5 kcal/mol  (addition)
→ PCN=C=C1CN1: barrier 40.7 ± 0.5 kcal/mol   ΔE 19.9 ± 0.5 kcal/mol  (addition)
→ C=P/N=C/C1CN1: barrier 49.6 ± 0.5 kcal/mol   ΔE -17.9 ± 0.5 kcal/mol  (addition)